Computed activation energies (gas phase, no zero-point energy; relative to separate molecules; ±0.6 kcal/mol)

{
  "reactant": "CS(=O)C1=CC1.O=[O+][O-]",
  "reactions_kcal_mol": [
    {
      "product": "CS(=O)C12CC1OOO2",
      "barrier": 0,
      "type": "[3+2] cycloaddition"
    }
  ]
}